Easiest reactions found, calculated (gas phase, electronic energies; relative to separate molecules; products apart, ions in contact; closed-shell steps only; machine-learned potential)

Reactions of NCC(=S)CF.O=c1[nH]scc1Cl

| product | barrier (kcal/mol) | reaction energy (kcal/mol) |
|---|---|---|
| N/C=C(\CF)SC1(Cl)CSNC1=O | 28.3 ± 0.9 | -19.9 ± 0.9 |
| NCC(CF)SOc1nscc1Cl | 31.7 ± 0.9 | -5.1 ± 0.9 |
| NC/C(=C\F)SC1(Cl)CSNC1=O | 34.4 ± 0.9 | -11.3 ± 0.9 |
| NCC(CF)Sn1scc(Cl)c1=O | 56.8 ± 0.9 | -14.4 ± 0.9 |
| O=C(NCC(=S)CF)NS/C=C/Cl | 57.7 ± 0.9 | -11.8 ± 0.9 |

Reactions of C#Cc1nc(=N)[nH]o1.C=CC(O)CO

| product | barrier (kcal/mol) | reaction energy (kcal/mol) |
|---|---|---|
| C=C(C/C=C(/O)CO)c1nc(=N)[nH]o1 | 29.2 ± 1.0 | -48.3 ± 1.0 |
| C=CC(CO)OC(=C)c1nc(=N)[nH]o1 | 45.3 ± 1.0 | -31.7 ± 1.0 |

Reactions of CPO[C@H]1C[C@H](Cl)C[C@H]1CO

| product | barrier (kcal/mol) | reaction energy (kcal/mol) |
|---|---|---|
| CPO[C@H]1CC=C[C@H]1CO.Cl | 54.0 ± 0.8 | 20.3 ± 0.8 |
| C=C1C[C@@H](Cl)C[C@@H]1OPC.O | 72.0 ± 0.8 | 11.7 ± 0.8 |
| CP.O=C1C[C@H](Cl)C[C@H]1CO | 77.4 ± 0.8 | 16.5 ± 0.8 |
| C=O.CPO[C@@H]1CC[C@@H](Cl)C1 | 96.4 ± 0.8 | 20.9 ± 0.8 |

Reactions of CC#CC/N=C(\N)[O-]

| product | barrier (kcal/mol) | reaction energy (kcal/mol) |
|---|---|---|
| CC#C/C=N\[C-]=O.N | 42.0 ± 0.6 | 23.1 ± 0.6 |
| NCN=C=O.[C-]#CC | 78.0 ± 0.6 | 27.8 ± 0.6 |

Reactions of CO[C@H]1OCS[C@]1(C)N

| product | barrier (kcal/mol) | reaction energy (kcal/mol) |
|---|---|---|
| COC(OCS)C(C)=N | 48.9 ± 0.6 | 14.7 ± 0.7 |

Reactions of C/C(CP)=C(\O)C/C=C/O

| product | barrier (kcal/mol) | reaction energy (kcal/mol) |
|---|---|---|
| C/C(=C\P)[C@]1(O)CC[C@@H]1O | 55.2 ± 0.7 | 7.5 ± 0.7 |
| CC(=C=C/C=C/O)CP.O | 81.4 ± 0.7 | 23.9 ± 0.7 |
| C#CC/C(O)=C(/C)CP.O | 83.2 ± 0.7 | 27.5 ± 0.7 |
| C#CO.C=C(O)C(C)CP | 83.6 ± 0.7 | 48.1 ± 0.7 |
| C/C=C/O.CC(=C=O)CP | 92.2 ± 0.7 | 19.6 ± 0.7 |

Reactions of CNC(C)CO.NCCOC=O

| product | barrier (kcal/mol) | reaction energy (kcal/mol) |
|---|---|---|
| CC(CO)N(C)C=O.NCCO | 38.0 ± 0.8 | -4.1 ± 0.8 |
| CN[C@H](C)CO[C@@H](O)OCCN | 43.3 ± 0.8 | 1.9 ± 0.8 |

Reactions of C/C=C(/S)C(C)C(C)(C)ON

| product | barrier (kcal/mol) | reaction energy (kcal/mol) |
|---|---|---|
| C[C@H]1S[C@H]1[C@@H](C)C(C)(C)ON | 57.1 ± 2.2 | -3.0 ± 0.8 |
| C/C=C(/S)CC.C=C(C)ON | 66.0 ± 0.8 | 21.6 ± 0.8 |
| C.C=C/C(S)=C\C(C)(C)ON | 90.8 ± 0.8 | 19.7 ± 0.8 |